Ring opening, calculated (electronic energies, gas phase)

reaction energy in eV
O=S1N=COO1 → O=CN=S(=O)=O: -1.60 ± 0.02
CN1CC=C1C=C=S → C=C/C(C=C=S)=N/C: -0.72 ± 0.02
O=C1CO[B-](O)(O)C1 → C=C([O-])COB(O)O: -0.40 ± 0.02
OC1=CCN1 → C=CC(=N)O: -1.26 ± 0.02
CC1C(CN)=CC1(C)C → C/C=C(/C=C(C)C)CN: -0.29 ± 0.03
C=C1O[C@@H]2N[C@@]1(Cl)S2 → C=C1OC([S-])[NH+]=C1Cl: +0.12 ± 0.02
S=C=C1NC2=C1SCNN2 → N=C1NNCSC1=C=C=S: -1.10 ± 0.03
C/N=C1\OC(Br)=C2OC1S2 → C/N=c1/c[o+]c([S-])c(Br)o1: -1.07 ± 0.09
N=C1NCSCO1 → C=[NH+]C(=N)OC[S-]: +2.17 ± 0.02